Lowest calculated barriers found (gas phase, no zero-point energy; products apart; machine-learned potential, ±0.4 kcal/mol)

reactant: C=C(NCF)N(C)C
product: C=NC(=C)N(C)C.F
barrier: 43.1 kcal/mol
reaction energy: 17.0 kcal/mol

reactant: C=C(NCF)N(C)C
product: C=C([N-]CF)[NH+](C)C
barrier: 44.7 kcal/mol
reaction energy: 33.1 kcal/mol

reactant: C=C(NCF)N(C)C
product: C/C(=N/CF)N(C)C
barrier: 54.4 kcal/mol
reaction energy: 0.2 kcal/mol

reactant: C=C(NCF)N(C)C
product: CC/C(=N/C)NCF
barrier: 83.7 kcal/mol
reaction energy: -13.9 kcal/mol

---

reactant: C=C(CC(=O)O)C1CC1
product: C=C(C)C1CC1.O=C=O
barrier: 37.3 kcal/mol
reaction energy: -6.0 kcal/mol

reactant: C=C(CC(=O)O)C1CC1
product: C=C(C=C=O)C1CC1.O
barrier: 75.8 kcal/mol
reaction energy: 33.2 kcal/mol

reactant: C=C(CC(=O)O)C1CC1
product: C=C(C=C(O)O)C1CC1
barrier: 77.7 kcal/mol
reaction energy: 20.1 kcal/mol

reactant: C=C(CC(=O)O)C1CC1
product: OC1(O)CC(=C2CC2)C1
barrier: 84.5 kcal/mol
reaction energy: 39.4 kcal/mol

reactant: C=C(CC(=O)O)C1CC1
product: OC1C=C(C2CC2)CO1
barrier: 85.5 kcal/mol
reaction energy: 18.4 kcal/mol